Isomers, calculated energies in kcal/mol (gas phase, no zero-point energy; best shapes found; from a machine-learned potential, ±0.5 kcal/mol)

CC(O)C1=CC1=S < C/C(O)=C1C=C/1S < C[C@@H]1O[C@@]12C=C2S ≈ CC(O)C1=C=C1S < O[C@@H]1C[C@@]12C=C2S < C[C@@H](O)[C@@]12C=C1S2
0, 17, 26, 26, 31, 33

---

COc1cnc[nH]1 < COC1=NCN=C1 < COC1C=NC=N1 < C1=NCNC12CO2
0, 4, 19, 27